Computed reactions and barriers (electronic energies, gas phase; relative to the pair in contact; products in contact; ±1.9 kJ/mol)

C1CC(C[CH2:1][Cl:2])C1.[BH4-:3]>>C1CC(C[CH3:1])C1.[BH3:3].[Cl-:2]
broken C1–Cl2, B3–H4; formed C1–H4
ΔE -49 kJ/mol, barrier 76 kJ/mol

ClCC[CH:1]1CC[CH2:2]1.[BH4-:3]>>ClCC[CH-:1]CC[CH3:2].[BH3:3]
broken C1–C2, B3–H4; formed C2–H4
ΔE +197 kJ/mol, barrier 250 kJ/mol

ClCCC1C[CH2:1][CH2:2]1.[BH4-:3]>>ClCCC(C[CH3:1])[CH2-:2].[BH3:3]
broken C1–C2, B3–H4; formed C1–H4
ΔE +205 kJ/mol, barrier 250 kJ/mol

ClCCC1C[CH2:2][CH2:1]1.[BH4-:3]>>ClCCC(C[CH2-:2])[CH3:1].[BH3:3]
broken C1–C2, B3–H4; formed C1–H4
ΔE +223 kJ/mol, barrier 265 kJ/mol

C1C[CH:4]([CH2:1][CH2:2][Cl:3])C1.[BH4-:5]>>C1C[CH2:4]C1.[BH3:5].[CH2:1]=[CH2:2].[Cl-:3]
broken C1–C4, C2–Cl3, B5–H6; formed C4–H6
ΔE +49 kJ/mol, barrier 301 kJ/mol

C[C:3]#[O+].C[CH:1](c1ccco1)[Cl:2]>>C/[CH:1]=C1/C=CC=[O+]1.C[C:3](=O)[Cl:2]
broken C1–Cl2; formed Cl2–C3
ΔE -53 kJ/mol, barrier 19 kJ/mol

C#C[CH2:1][CH2:2][Cl:3].[OH-:4]>>C#C[CH:1]=[CH2:2].[Cl-:3].[OH2:4]
broken C1–H5, C2–Cl3; formed H5–O4
ΔE -142 kJ/mol, barrier 3 kJ/mol

C#CC[CH2:1][Cl:2].[OH-:3]>>C#CC[CH2:1][OH:3].[Cl-:2]
broken C1–Cl2; formed C1–O3
ΔE -172 kJ/mol, barrier 33 kJ/mol

C#CC[CH2:1]Cl.[OH-:2]>>C#CC[CH-:1]Cl.[OH2:2]
broken C1–H3; formed H3–O2
ΔE +27 kJ/mol, barrier 36 kJ/mol

C#[C:1]CCCl.[OH-:2]>>[CH-]=[C:1](CCCl)[OH:2]
formed C1–O2
ΔE -29 kJ/mol, barrier 49 kJ/mol

C[CH:1](F)Cl.C[O-:2]>>C[C-:1](F)Cl.C[OH:2]
broken C1–H3; formed H3–O2
ΔE +18 kJ/mol, barrier 21 kJ/mol

C[O-:4].F[CH:2]([CH3:1])[Cl:3]>>C[OH:4].F[CH:2]=[CH2:1].[Cl-:3]
broken C1–H5, C2–Cl3; formed H5–O4
ΔE -156 kJ/mol, barrier 26 kJ/mol

C[CH:1](F)[Cl:2].C[O-:3]>>C[CH:1](F)[O:3]C.[Cl-:2]
broken C1–Cl2; formed C1–O3
ΔE -202 kJ/mol, barrier 39 kJ/mol